Calculated barriers (gas phase, electronic energies; relative to separate molecules; closed-shell steps only; from a machine-learned potential)

Reactant: BrCCC1=CC1.S=C1[C@H]2C[C@@]12Cl
Product: S[C@@]1([C@H]2C=C2CCBr)[C@H]2C[C@]21Cl
Barrier: 0.93 ± 0.04 eV

Reactant: BrCCC1=CC1.S=C1[C@H]2C[C@@]12Cl
Product: Cl[C@@]12C[C@@H]1[C@H]2S[C@@H]1C/C1=C/CBr
Barrier: 1.09 ± 0.04 eV

Reactant: BrCCC1=CC1.S=C1[C@H]2C[C@@]12Cl
Product: S[C@@]1(C2(CCBr)C=C2)[C@H]2C[C@]21Cl
Barrier: 1.14 ± 0.04 eV

Reactant: BrCCC1=CC1.S=C1[C@H]2C[C@@]12Cl
Product: Cl[C@@]12C[C@@H]1[C@@H]2SC1(CCBr)C=C1
Barrier: 1.20 ± 0.04 eV

Reactant: BrCCC1=CC1.S=C1[C@H]2C[C@@]12Cl
Product: Cl[C@@]12C[C@@H]1[C@@H]2S[C@H]1C/C1=C\CBr
Barrier: 1.30 ± 0.04 eV

Reactant: CC([SiH3])C#C/N=C/N
Product: CC([SiH3])C#CNC=N
Barrier: 2.07 ± 0.02 eV

Reactant: CC([SiH3])C#C/N=C/N
Product: CC1[SiH2]C1=C=NCN
Barrier: 2.34 ± 0.02 eV

Reactant: CC([SiH3])C#C/N=C/N
Product: C[C@H]1[SiH2][C@@H]1[C]/N=C\N
Barrier: 2.73 ± 0.02 eV

Reactant: CC([SiH3])C#C/N=C/N
Product: NCN=C=C1CC1[SiH3]
Barrier: 3.78 ± 0.02 eV

Reactant: CC([SiH3])C#C/N=C/N
Product: N/C=N\[C][C@H]1C[C@@H]1[SiH3]
Barrier: 3.80 ± 0.02 eV

Reactant: C=CS/N=C(/F)C=O
Product: C=[C-]/[S+]=N\C(F)=C/O
Barrier: 2.12 ± 0.02 eV

Reactant: C=CS/N=C(/F)C=O
Product: FC1=COCC2SN12
Barrier: 2.39 ± 0.09 eV

Reactant: COOC(O)O.[SiH3]C1CC1
Product: COOC(O)O[SiH2]C1CC1.[H][H]
Barrier: 1.75 ± 0.03 eV

Reactant: COC(C)(Cl)SN=S
Product: C=C(Cl)OC.S=[NH+][S-]
Barrier: 1.66 ± 0.09 eV

Reactant: COC(C)(Cl)SN=S
Product: COC(C)(N=S)SCl
Barrier: 1.79 ± 0.09 eV

Reactant: COC(C)(Cl)SN=S
Product: C=C(OC)SN=S.Cl
Barrier: 1.88 ± 0.09 eV

Reactant: COC(C)(Cl)SN=S
Product: C=C(Cl)OC.S=NS
Barrier: 2.04 ± 0.09 eV

Reactant: COC(C)(Cl)SN=S
Product: CC1(Cl)OC[SH]=NS1
Barrier: 2.22 ± 0.09 eV

Reactant: COC(C)(Cl)SN=S
Product: CC(=O)SN=S.CCl
Barrier: 2.98 ± 0.09 eV

Reactant: COC(C)(Cl)SN=S
Product: CS1=NSC(C)(Cl)O1
Barrier: 3.05 ± 0.09 eV

Reactant: COC(C)(Cl)SN=S
Product: C=C(Cl)SN=S.CO
Barrier: 3.40 ± 0.09 eV

Reactant: C=C1CCCOC1(C)N
Product: C=C(CCCO)C(C)=N
Barrier: 2.33 ± 0.03 eV

Reactant: C=C1CCCOC1(C)N
Product: C=C(CCCN)C(C)=O
Barrier: 3.22 ± 0.03 eV

Reactant: C=C1CCCOC1(C)N
Product: C=C1CCCOC1=C.N
Barrier: 3.22 ± 0.03 eV

Reactant: C=C1CCCOC1(C)N
Product: C[C@]12CCCO[C@@]1(C)N2
Barrier: 3.53 ± 0.09 eV

Reactant: C=C1CCCOC1(C)N
Product: C=CCC(=C)C(C)(N)O
Barrier: 3.75 ± 0.03 eV

Reactant: C=C1CCCOC1(C)N
Product: C=CCCCOC(C)=N
Barrier: 4.12 ± 0.03 eV

Reactant: C=C1CCCOC1(C)N
Product: C.C=C1CCCOC1=N
Barrier: 4.30 ± 0.03 eV

Reactant: C=NCC(C)F.OCN1NO1
Product: C=[NH+]CC(C)F.OCN1[N-]O1
Barrier: 1.48 ± 0.03 eV

Reactant: C=NCC(C)F.OCN1NO1
Product: CC(F)CNCOCN1NO1
Barrier: 1.54 ± 0.03 eV

Reactant: CO[C@H]1CC2=CC[C@@H]21
Product: C=CC1=CC(OC)C1
Barrier: 1.09 ± 0.01 eV

Reactant: CO[C@H]1CC2=CC[C@@H]21
Product: C=C=CC/C=C/OC
Barrier: 1.76 ± 0.09 eV

Reactant: CO[C@H]1CC2=CC[C@@H]21
Product: C1=CC2CC=C12.CO
Barrier: 3.32 ± 0.01 eV

Reactant: O[C@H]1SC(=C=C=S)[C@@H]2O[C@H]12
Product: O=C[C@H]1O[C@H]1C(=S)C=C=S
Barrier: 2.29 ± 0.03 eV

Reactant: O[C@H]1SC(=C=C=S)[C@@H]2O[C@H]12
Product: O=C[C@H]1O[C@H]1C(S)=C=C=S
Barrier: 2.35 ± 0.03 eV

Reactant: O[C@H]1SC(=C=C=S)[C@@H]2O[C@H]12
Product: OC1=CC(O)C(=C=C=S)S1
Barrier: 3.02 ± 0.03 eV

Reactant: O[C@H]1SC(=C=C=S)[C@@H]2O[C@H]12
Product: O[C@H]1SC2=C3[C]SO[C@H]1[C@@H]32
Barrier: 3.28 ± 0.03 eV

Reactant: O[C@H]1SC(=C=C=S)[C@@H]2O[C@H]12
Product: O[C@H]1SC2=C3[C]S[C@@H]1O[C@H]32
Barrier: 3.62 ± 0.03 eV

Reactant: CCN[C@H](O)[Si@@H]1CS1
Product: C1[SiH-][SH+]1.CCNC=O
Barrier: 1.64 ± 0.02 eV

Reactant: CCN[C@H](O)[Si@@H]1CS1
Product: CCN.O=C[SiH]1CS1
Barrier: 1.70 ± 0.02 eV

Reactant: CCN[C@H](O)[Si@@H]1CS1
Product: CC/N=C/[SiH]1CS1.O
Barrier: 2.61 ± 0.02 eV

Reactant: CCN[C@H](O)[Si@@H]1CS1
Product: CCN/C(O)=[SiH]\CS
Barrier: 3.15 ± 0.02 eV

Reactant: CCN[C@H](O)[Si@@H]1CS1
Product: C.C=N[C@H](O)[Si@@H]1CS1
Barrier: 3.92 ± 0.09 eV

Reactant: CN/C(O)=C(/N)SC
Product: C[NH2+]/C([O-])=C(/N)SC
Barrier: 1.72 ± 0.02 eV

Reactant: CN/C(O)=C(/N)SC
Product: CN=C=C(N)SC.O
Barrier: 2.98 ± 0.02 eV

Reactant: CN/C(O)=C(/N)SC
Product: CNC(O)=C=N.CS
Barrier: 3.19 ± 0.02 eV

Reactant: CN/C(O)=C(/N)SC
Product: CN/C(O)=C(/[NH-])[SH+]C
Barrier: 3.29 ± 0.03 eV

Reactant: CC1=N[C@]2(C)C[C@@H]2[C@H](Br)O1
Product: CC1=NC(C)(Br)OC=CC1
Barrier: 1.37 ± 0.03 eV

Reactant: CC1=N[C@]2(C)C[C@@H]2[C@H](Br)O1
Product: CC(=O)/N=C(\C)C/C=C\Br
Barrier: 1.61 ± 0.03 eV

Reactant: CC1=N[C@]2(C)C[C@@H]2[C@H](Br)O1
Product: CC1=NC(C)OC(Br)=CC1
Barrier: 2.88 ± 0.03 eV

Reactant: CC1=N[C@]2(C)C[C@@H]2[C@H](Br)O1
Product: C=C1N=C(C)[C@H](C)[C@H](Br)O1
Barrier: 3.19 ± 0.09 eV